Calculated reactions, lowest barriers found (gas phase, electronic energies; from a machine-learned potential, ±0.6 kcal/mol)

# C=C/C=C(/N)C#CCl

| product | barrier (kcal/mol) | reaction energy (kcal/mol) | kind |
|---|---|---|---|
| NC1=C=C(Cl)CC=C1 | 31 | -5 | ring closure (ring of 6) |
| C=C=CC(N)=C=CCl | 50 | 9 | [1,5] hydrogen shift |
| C=CCC(=N)C#CCl | 66 | 4 | [1,3] hydrogen shift |